Hydrogen shift: 6 computed examples (gas phase, no zero-point energy; closed-shell steps only; machine-learned potential)

reaction energy, barrier in kcal/mol
CC1=C(C#N)P[C@H](Cl)N[C@H]1C → CC1=C(C#N)[P-][C@H](Cl)[NH2+][C@H]1C: 34 ± 1, 48 ± 1
BrC=C=CCc1ccncc1 → BrC=C=C/C=C1/C=CN=CC1: 24 ± 1, 96 ± 1
C=C1N=N[C@H](OC)[C@@H](S)C1=O → C=C1N=[NH+]C(OC)C(S)=C1[O-]: 25 ± 2, 63 ± 2
CN1CC(=S)CC1=O → C[NH+]1CC(=S)C=C1[O-]: 17 ± 1, 66 ± 1
CC1=CNNC(C)=C1F → CC1=C[N-][NH+]=C(C)C1F: -7 ± 1, 42 ± 1
CCC1=C(C)OC(N)N1 → CCC1=[NH+][C-](N)OC1C: 39 ± 1, 66 ± 1